Calculated start, saddle point and product (gas phase, no zero-point energy; from a machine-learned potential, ±0.8 kcal/mol)

CC1=C(F)C(C#N)(CO)CN1 → C=O.CC1NCC(C#N)=C1F (loss of formaldehyde)

20
reactant, positions in Å
C -0.3 2.7 -0.4
C -0.3 1.3 -0.1
C 0.1 0.3 -0.9
F 0.7 0.4 -2.1
C -0.1 -1.1 -0.2
C -0.8 -2.0 -1.1
N -1.4 -2.8 -1.7
C 1.3 -1.7 0.1
O 2.0 -0.9 1.1
C -0.9 -0.7 1.0
N -0.8 0.8 1.1
H -1.3 3.2 -0.4
H 0.3 3.2 0.4
H 0.2 2.9 -1.4
H 1.1 -2.7 0.6
H 1.8 -1.8 -0.8
H 2.1 -0.0 0.7
H -1.9 -0.9 0.9
H -0.5 -1.1 1.9
H -1.6 1.3 1.4

20
transition state, 52.4 kcal/mol above the reactant
C 0.2 2.6 -0.1
C 0.0 1.1 0.1
C -0.2 0.2 -0.9
F 0.4 0.3 -2.1
C -0.5 -1.1 -0.4
C -0.9 -2.2 -1.1
N -1.2 -3.2 -1.7
C 1.4 -1.5 0.1
O 1.9 -0.5 0.7
C -1.1 -0.7 1.0
N -0.8 0.7 1.2
H -0.7 3.1 -0.3
H 0.7 3.0 0.8
H 0.8 2.8 -1.0
H 1.1 -2.3 0.7
H 1.8 -1.7 -0.9
H 1.1 0.6 0.4
H -2.1 -1.0 1.0
H -0.6 -1.3 1.8
H -1.7 1.2 1.2

20
product, 15.9 kcal/mol relative to the reactant
C -0.1 2.8 -0.2
C 0.1 1.4 0.4
C -0.1 0.4 -0.7
F 0.5 0.4 -1.9
C -0.8 -0.7 -0.2
C -1.0 -1.9 -0.9
N -1.1 -3.0 -1.4
C 2.1 -2.7 -0.4
O 2.1 -1.7 0.3
C -1.2 -0.4 1.2
N -0.9 1.0 1.4
H -1.1 2.9 -0.6
H -0.0 3.5 0.7
H 0.6 3.1 -0.9
H 1.7 -3.7 0.0
H 2.4 -2.7 -1.5
H 1.1 1.3 0.8
H -2.2 -0.6 1.4
H -0.6 -1.0 1.9
H -1.7 1.6 1.2

Changing bonds at start, saddle and product (Å; atoms numbered as listed): C5-C8 1.54, 2.01, 3.51; O9-H17 0.96, 1.33, 3.21; C2-H17 2.85, 1.30, 1.10


CCB(O)C(C)(C#CCl)N=O → CCB(O)/[N+]([O-])=C(\C)C#CCl ([1,2] shift of a group)

20
reactant, positions in Å
C 1.2 2.4 -0.5
C 1.2 1.0 -1.1
B -0.2 0.3 -0.8
O -1.3 0.7 -1.3
C -0.2 -1.0 0.2
C 0.3 -0.6 1.6
C -1.6 -1.6 0.4
C -2.7 -2.0 0.4
Cl -4.2 -2.6 0.5
N 0.8 -2.0 -0.3
O 0.3 -3.0 -0.7
H 0.4 3.0 -0.8
H 2.1 2.9 -0.8
H 1.2 2.3 0.6
H 2.0 0.4 -0.8
H 1.2 1.1 -2.2
H -2.1 0.2 -1.0
H 0.3 -1.4 2.3
H 1.4 -0.2 1.5
H -0.3 0.3 2.0

20
transition state, 15.1 kcal/mol above the reactant
C 0.7 2.4 -0.4
C 1.2 1.1 -1.0
B 0.1 -0.0 -1.0
O -0.9 0.1 -1.9
C -0.2 -1.1 0.4
C 0.7 -0.6 1.6
C -1.6 -1.4 0.8
C -2.7 -1.7 1.0
Cl -4.3 -2.1 1.3
N 0.4 -1.8 -0.6
O -0.2 -2.6 -1.2
H -0.2 2.8 -0.9
H 1.5 3.2 -0.5
H 0.4 2.3 0.7
H 2.1 0.7 -0.4
H 1.5 1.2 -2.0
H -1.5 -0.7 -1.9
H 0.7 -1.4 2.3
H 1.7 -0.5 1.2
H 0.4 0.3 2.0

20
product, -21.7 kcal/mol relative to the reactant
C 0.9 2.3 -0.5
C 1.5 1.0 -1.1
B 0.3 -0.0 -1.5
O -0.0 -0.2 -2.8
C -0.6 -0.9 0.7
C 0.4 -0.3 1.6
C -1.7 -1.7 1.3
C -2.5 -2.4 1.9
Cl -3.7 -3.2 2.6
N -0.6 -0.8 -0.6
O -1.6 -1.4 -1.3
H 0.2 2.8 -1.2
H 1.7 3.0 -0.3
H 0.3 2.1 0.4
H 2.2 0.5 -0.5
H 2.0 1.2 -2.1
H -0.8 -0.8 -2.7
H 0.7 -1.1 2.4
H 1.3 0.0 1.1
H -0.1 0.5 2.2

Bond lengths, start to saddle to product (Å; atoms in order): B3-C5 1.62, 1.81, 2.60; B3-N10 2.50, 1.80, 1.55


C#C/C(C(=C)N)=C(/C)F → C=C=C(C(=C)N)C(=C)F ([1,5] hydrogen shift)

17
reactant, positions in Å
C 2.3 0.6 2.1
C 1.5 0.5 1.3
C 0.5 0.3 0.3
C -0.5 -0.8 0.5
C -1.8 -0.7 0.4
N 0.1 -2.0 0.8
C 0.4 1.1 -0.7
C -0.5 1.1 -1.9
F 1.3 2.2 -0.8
H 3.1 0.7 2.9
H -2.5 -1.5 0.5
H -2.2 0.3 0.3
H 1.1 -2.2 0.4
H -0.4 -2.9 0.7
H -1.1 0.2 -2.0
H 0.1 1.2 -2.8
H -1.2 2.0 -1.9

17
transition state, 70.8 kcal/mol above the reactant
C 2.4 0.4 0.2
C 1.3 0.3 1.0
C -0.0 0.4 0.7
C -0.9 -0.7 0.7
C -2.2 -0.6 0.4
N -0.3 -1.9 1.2
C -0.1 1.4 -0.3
C 0.3 1.0 -1.6
F 0.2 2.6 0.1
H 3.4 0.5 0.3
H -2.9 -1.4 0.3
H -2.6 0.4 0.2
H 0.6 -2.1 0.9
H -0.9 -2.8 1.0
H -0.1 0.1 -1.9
H 1.6 0.6 -1.1
H 0.4 1.8 -2.3

17
product, 1.3 kcal/mol relative to the reactant
C 2.7 0.2 1.1
C 1.5 0.3 0.6
C 0.3 0.3 0.1
C -0.7 -0.8 0.3
C -2.0 -0.7 0.3
N -0.0 -2.0 0.6
C -0.1 1.4 -0.8
C -1.0 1.5 -1.7
F 0.7 2.5 -0.6
H 2.9 0.7 2.1
H -2.6 -1.5 0.6
H -2.4 0.3 0.2
H 0.8 -2.2 0.1
H -0.6 -2.8 0.6
H -1.7 0.7 -1.9
H 3.5 -0.2 0.6
H -1.2 2.4 -2.3

Bond lengths, start to saddle to product (Å; atoms in order): C8-H16 1.09, 1.43, 5.37; C1-H16 5.46, 1.52, 1.08